Isomers, calculated energies in kcal/mol (gas phase, no zero-point energy; best shapes found)

C=C(Br)/C=C/CC(C)C < C=C(C)C/C=C/C(C)Br < C/C(Br)=C\C1CC1(C)C
0.0, 0.3 ± 0.6, 6.4 ± 0.6

---

C1=CNC[SiH2]OC1 < C1N[C@H]2C[C@H]2O[SiH2]1 < C1=NC[SiH2]COC1 < C1N[C@H]2CO[C@H]2[SiH2]1 < OCC1C=[SiH]CN1 < [CH-]1C2CO[SiH2]C[NH+]12
0.0, 11.9 ± 0.5, 35.0 ± 0.5, 40.1 ± 0.5, 49.0 ± 0.5, 58.1 ± 0.5

---

C=C(/C=C/OCO)C(C)=O < CC(=O)C(C)=C=COCO < C/C(O)=C(\C)C#COCO
0.0, 15.5 ± 0.4, 25.8 ± 0.4

---

CC1=N[C@H](C)O[C@@H]1C < C/C=N/C(C)C(C)=O < C/C=N/C(C)=C(/C)O < C=C1O[C@H](C)N[C@H]1C < C=CNC(C)C(C)=O < C/C=N/C(C)=C(\C)O < C=C(O)C(C)/N=C/C
0.0, 6.6 ± 0.6, 8.8 ± 0.6, 9.9 ± 0.6, 11.2 ± 0.6, 14.0 ± 0.6, 16.2 ± 0.6

---

N/P=N/CF < NP/N=C/F < NC(F)N=P
0.0, 2.9 ± 0.3, 20.9 ± 0.3

---

C/C=C1\C=C(C)C(=O)C1 < C=C1C/C(=C\C)CC1=O < CC12CCC=C1CC2=O < C=C[C@]12CC(=O)[C@@]1(C)C2 < C=C1OCC=C2CC12C
0.0, 12.2 ± 0.4, 29.0 ± 0.4, 35.0 ± 0.4, 61.3 ± 0.4

---

C[C@H]1COC(=S)O[C@@H]1C < C/C=C(\C)COC(O)=S < CC1=CO[C@H](O)S[C@H]1C
0.0, 4.6 ± 0.7, 5.5 ± 0.7

---

C=C(BS)C(C)C < CC1C[S+]2[BH2-]C12C < C=C1[BH2-][SH+]CC1C < BC(=C)C(C)CS < C=[S+][BH2-]C(=C)CC < C#C[BH2-][SH+]CCC
0.0, 17.5 ± 0.5, 23.2 ± 0.5, 33.5 ± 0.5, 44.5 ± 0.5, 45.2 ± 0.5

---

C=C(CN)C(=C=S)CCl ≈ C=C(CCl)C(=C=S)CN < NCC1=C(S)/C(=C/Cl)C1 < NC[C@]12C[C@@]1(CCl)C2=S < S[C@@]12NC[C@@]13C[C@]32CCl
0.0, 0.0, 4.4 ± 0.7, 17.9 ± 0.7, 45.3 ± 0.7

---

CNC1(C)SSN=C1C < CN/C(C)=C(\C)N=S=S < CNC(=S)C(C)(C)N=S < CN1[C@@]2(C)NSS[C@@]12C < CC1=NS[NH+](C)C1(C)[S-]
0.0, 18.4 ± 0.6, 23.3 ± 2.1, 24.5 ± 0.7, 30.6 ± 0.6